Lowest calculated barriers found (gas phase, electronic energies; reactants and products apart; machine-learned potential)

From C1=NN=CNC1.CCC(Br)BN

| product | reaction energy (kJ/mol) | barrier (kJ/mol) |
|---|---|---|
| CC[C@H](Br)B(N)[C@@H]1CNCN=N1 | -64 ± 4 | 147 ± 4 |

From N=C1C=CC(N)(N=S)C1

| product | reaction energy (kJ/mol) | barrier (kJ/mol) |
|---|---|---|
| C=C1C=CC(N)=NSN1 | -73 ± 9 | 221 ± 9 |
| NC1=CC(N)(N=S)C=C1 | +23 ± 9 | 355 ± 9 |

From C[Si]1(N)C=C1

| product | reaction energy (kJ/mol) | barrier (kJ/mol) |
|---|---|---|
| C=C[Si](C)=N | +25 ± 2 | 220 ± 2 |
| C=C[Si](=C)N | +38 ± 2 | 265 ± 2 |
| [CH2-][Si]1([NH3+])C=C1 | +250 ± 2 | 294 ± 2 |
| C.N=[Si]1C=C1 | +218 ± 2 | 331 ± 2 |
| C=C=[Si](C)N | +77 ± 2 | 334 ± 1 |